Easiest reactions found, calculated (electronic energies, gas phase; reactants and products apart; closed-shell steps only)

# C[C@H]1CCN([SiH3])[C@@]1(C)O
  CC(=O)C(C)CCN[SiH3]   Ea = 161 ± 3 kJ/mol, ΔE = +13 ± 3 kJ/mol
# CO[C@H](F)SC[C@H]1CO1
  COC(F)SCC(C)=O   Ea = 267 ± 9 kJ/mol, ΔE = -117 ± 3 kJ/mol
# CC(=O)/[NH+]=C/CB(O)O
  CC(=[OH+])/N=C/CB(O)O   Ea = 170 ± 3 kJ/mol, ΔE = +39 ± 3 kJ/mol
# CN(O)/C=C(\N)N=O
  C/N=C/C(=N)N=O.O   Ea = 122 ± 9 kJ/mol, ΔE = -53 ± 9 kJ/mol
  C/N=C\C(=N)N=O.O   Ea = 177 ± 9 kJ/mol, ΔE = -35 ± 9 kJ/mol
# C=CN[C@]1(C)[C@H](Cl)CN1C
  C=C1C(Cl)CN1C.CC=N   Ea = 225 ± 3 kJ/mol, ΔE = +71 ± 3 kJ/mol
  C=CCl.C=CN/C(C)=N\C   Ea = 269 ± 9 kJ/mol, ΔE = +41 ± 3 kJ/mol
  C=CN/C(C)=C\Cl.C=NC   Ea = 284 ± 3 kJ/mol, ΔE = +52 ± 3 kJ/mol
  C=CNC1(C)[C-](Cl)C[NH+]1C   Ea = 303 ± 3 kJ/mol, ΔE = +221 ± 3 kJ/mol
# CC(=O)C(F)(F)CC1CC1
  C=CCCC(F)(F)C(C)=O   Ea = 295 ± 9 kJ/mol, ΔE = -23 ± 3 kJ/mol
  C/C=C/CC(F)(F)C(C)=O   Ea = 305 ± 9 kJ/mol, ΔE = -32 ± 3 kJ/mol
  CC/C=C\C(F)(F)C(C)=O   Ea = 346 ± 9 kJ/mol, ΔE = -13 ± 3 kJ/mol
# C[SiH2]C#N.N#CN1CCS1
  C[SiH]=C=NC(=N)N1CCS1   Ea = 185 ± 3 kJ/mol, ΔE = +119 ± 3 kJ/mol
# C=C(F)CS.CC(C)C=C=O
  CC(C)[C@H]1C(=O)C[C@]1(F)CS   Ea = 104 ± 3 kJ/mol, ΔE = -123 ± 3 kJ/mol
  CC(C)=CC(=O)CC(F)CS   Ea = 156 ± 3 kJ/mol, ΔE = -140 ± 3 kJ/mol
  CC(C)CC(=O)C/C(F)=C/S   Ea = 176 ± 3 kJ/mol, ΔE = -126 ± 3 kJ/mol
# C/C=C1/CCCC(CF)=N1
  CCC1=NC(CF)=CCC1   Ea = 263 ± 3 kJ/mol, ΔE = -2 ± 3 kJ/mol
  C=CC1=NC(CF)CCC1   Ea = 322 ± 3 kJ/mol, ΔE = +10 ± 3 kJ/mol
# C/C=N/CCO.CC1(Cl)CO1
  C/C=N/CCOCC(C)(O)Cl   Ea = 170 ± 3 kJ/mol, ΔE = -130 ± 3 kJ/mol
  C/C=N/CCOC1(C)CO1.Cl   Ea = 231 ± 3 kJ/mol, ΔE = -5 ± 3 kJ/mol
  C[C@H](C[C@@]1(Cl)CO1)NCCO   Ea = 358 ± 3 kJ/mol, ΔE = -48 ± 3 kJ/mol
# C=C(C)CC(F)F
  C=C(C)/C=C/F.F   Ea = 280 ± 2 kJ/mol, ΔE = +77 ± 2 kJ/mol
  CC(C)=CC(F)F   Ea = 345 ± 2 kJ/mol, ΔE = +1 ± 2 kJ/mol
  C[C@]1(CF)C[C@@H]1F   Ea = 367 ± 2 kJ/mol, ΔE = +74 ± 2 kJ/mol
  C=C(C)C(F)CF   Ea = 417 ± 2 kJ/mol, ΔE = +40 ± 2 kJ/mol
  C.C#CCC(F)F   Ea = 487 ± 2 kJ/mol, ΔE = +148 ± 2 kJ/mol
# CCN1CCOC1S
  CC[NH+]1CCOC1[S-]   Ea = 107 ± 2 kJ/mol, ΔE = +62 ± 2 kJ/mol
  CCN(C=S)CCO   Ea = 148 ± 2 kJ/mol, ΔE = -38 ± 2 kJ/mol
  CCN(C=O)CCS   Ea = 252 ± 2 kJ/mol, ΔE = -78 ± 2 kJ/mol
  C=C.SC1NCCO1   Ea = 320 ± 2 kJ/mol, ΔE = +92 ± 2 kJ/mol
  C=CN(CC)C(O)S   Ea = 339 ± 2 kJ/mol, ΔE = +25 ± 2 kJ/mol